Calculated relative energies of isomers, kcal/mol (gas phase, no zero-point energy; best shapes found; machine-learned potential, ±0.6 kcal/mol)

C[C@H]1CCC[C@@]2(CN2)O1  0.0
C=CCC(=O)CNCC  1.6
C=CC/C(=N\C)OCC  5.0
C=CC/C(=C/N)OCC  13.1
C=CCC1(OCC)CN1  25.4
C=CC/C(=[NH+]/[CH2-])OCC  49.5

C/C=N/C(=O)S[SiH2]OC  0.0
C/C=N\C(=O)S[SiH2]OC  0.8
CON1C(=O)S[SiH2]C1C  47.7
C=C[SiH2]S/C(O)=N/OC  68.1